[1,3] hydrogen shift: 8 computed examples (gas phase, no zero-point energy; closed-shell steps only; ±0.6 kcal/mol)

barrier, reaction energy in kcal/mol
C[Si](Cl)(CCN)C(O)=S → C[Si](Cl)(CCN)C(=O)S: 32.0, -0.5
C/C=C(\C=S)C(N)=O → C/C=C(\C=S)C(=N)O: 45.2, +13.2
C=CN(N)C(=O)NC → C=C[NH+](N)/C([O-])=N/C: 48.5, +34.5
C=C1C[C@](C)(Cl)[C@H](C)CN1 → CC1=NC[C@@H](C)[C@@](C)(Cl)C1: 60.9, -6.0
C=C(N)CC(CO)ON → CC(=N)CC(CO)ON: 63.3, -3.0
N=C1CCC(Cl)OC1 → NC1=COC(Cl)CC1: 67.8, +1.9
CC(C)C(=O)OCC=O → CC(C)C(=O)O/C=C/O: 71.0, +10.4
OC1OCOC1=S → OC1=C(S)OCO1: 75.0, +16.0